Computed reactant, transition state and product (gas phase, electronic energies; ±0.7 kcal/mol)

CC#CNC(=S)NCOC → CC#C/N=C(/S)NCOC ([1,3] hydrogen shift)

20
reactant, positions in Å
N 0.64 2.29 -0.21
C 1.42 1.17 -0.38
S 3.02 1.30 -0.81
N 0.79 0.01 -0.17
C -0.66 2.27 0.13
C -1.83 2.19 0.44
C -3.24 2.12 0.81
C 1.44 -1.27 -0.30
O 0.45 -2.20 0.02
C 0.95 -3.52 -0.08
H 1.12 3.16 -0.37
H -0.19 0.00 0.09
H -3.43 2.69 1.72
H -3.87 2.51 0.02
H -3.52 1.09 0.99
H 1.81 -1.40 -1.32
H 2.30 -1.33 0.39
H 1.28 -3.74 -1.10
H 1.78 -3.68 0.61
H 0.13 -4.19 0.19

20
transition state, 35.6 kcal/mol above the reactant
N 0.55 2.23 -0.18
C 1.20 1.08 -0.31
S 2.82 1.47 -0.74
N 0.68 -0.12 -0.12
C -0.76 2.28 0.15
C -1.93 2.33 0.45
C -3.34 2.42 0.81
C 1.42 -1.35 -0.29
O 0.52 -2.36 0.03
C 1.11 -3.64 -0.11
H 1.79 2.74 -0.53
H -0.30 -0.20 0.12
H -3.47 3.03 1.70
H -3.92 2.85 0.01
H -3.74 1.43 1.03
H 1.78 -1.44 -1.32
H 2.28 -1.36 0.39
H 1.44 -3.81 -1.13
H 1.96 -3.75 0.57
H 0.34 -4.37 0.15

20
product, +12.7 kcal/mol relative to the reactant
N 0.42 2.39 -0.15
C 1.12 1.30 -0.28
S 2.82 1.42 -0.71
N 0.65 0.05 -0.10
C -0.87 2.22 0.18
C -2.04 2.08 0.49
C -3.45 2.00 0.85
C 1.40 -1.17 -0.30
O 0.51 -2.19 0.04
C 1.12 -3.46 -0.11
H 2.76 2.76 -0.75
H -0.34 -0.04 0.10
H -3.65 2.57 1.75
H -4.08 2.40 0.06
H -3.75 0.97 1.04
H 1.72 -1.27 -1.34
H 2.28 -1.18 0.35
H 1.44 -3.63 -1.14
H 1.97 -3.56 0.56
H 0.37 -4.20 0.15

Bond lengths, start to saddle to product (Å; atoms in order): N1-H11 1.01, 1.39, 2.45; S3-H11 2.70, 1.64, 1.34